Isomers by computed energy, kcal/mol (gas phase, no zero-point energy; best shapes found; machine-learned potential, ±0.7 kcal/mol)

C=C(N=O)C(NC)C(=S)Cl < C=C(C(=S)Cl)C(N=O)NC < C=C1[C@@H](NC)[C@]1(Cl)SN=O < CNC1=C2CONSC21Cl < CNC1C(Cl)=C1CON=S
0.0, 1.6, 19.8, 24.2, 43.8

CS(=O)(=O)C1CC=C(F)OC1 < CS(=O)(=O)C(C=O)C/C=C/F < C=CC(F)O/C=C/S(C)(=O)=O < C=CC1(F)OC1C=S(C)(=O)O < C=CC(F)O/C=C/S(=C)(=O)O
0.0, 10.3, 20.3, 64.7, 67.8

CC1=C(C)C(Br)C1 < C=C[C@@]1(C)C[C@H]1Br < C=C=C(C)CCBr
0.0, 9.0, 11.4

CC=C=C(C1=NC1)C(N)S < CC#C/C(=C1/CN1)C(N)S < CC#C[C@@]1([C@H](N)S)[C@@H]2CN21
0.0, 3.9, 17.7

CCC1NC=CC(C#N)=C1C < CC[C@@H]1N=CC=C(C#N)[C@@H]1C < C[C@@H]1[C@@H]2NCC=C(C#N)[C@]12C < CC[C@@H]1N2CC=C(C#N)[C@]12C < C[C@@H]1[C@H]2NC=CC(=C=N)[C@@]12C
0.0, 3.6, 18.8, 21.6, 36.6

CC1=C[C@H]2OC(=O)OC[C@H]2C1 < CC1=CC(COC(=O)O)C=C1 < C[C@@]12C=C[C@@H](COC(=O)O1)C2 < C[C@]1(OC=O)C=C[C@@H](C=O)C1 < C[C@@]12C[C@@H]1/C=C\COC(=O)O2
0.0, 1.4, 10.7, 12.6, 30.9

CCN(C)SCC(=O)S < CCN(C)SCC(O)=S < CCN(C)[SH+]CC(=O)[S-]
0.0, 1.4, 41.5

C/N=C(\[SiH3])[C@H]1CO[C@H]1CO < C=N[C@H]([SiH3])[C@H]1CO[C@H]1CO < CN1OC=C[C@H](CO)[C@H]1[SiH3] < CN1OC[C@@H]2OC[C@@H]2[C@H]1[SiH3] < C=CC([SiH3])N(C)OCC=O
0.0, 3.3, 12.1, 24.5, 29.2

CCC(C=O)C(C#N)=C(C)C < C=C(C)C(C#N)(C=O)CCC < C=C1COCC1(C#N)CCC < C=C1C[C@@H](O)[C@]1(C#N)CCC
0.0, 6.0, 8.7, 18.2

C=C(C#CC=N)N(C)[SiH2]C < C[C@@H]1C#CC(=N)[Si@@H](C)N1C < C[SiH2]N(C)C(C)=C=C=C=N
0.0, 8.9, 13.7